Calculated start, saddle point and product (gas phase, no zero-point energy; ±3 kJ/mol)

C=CC1=NN(CC)C1Br → C=CC(=C\Br)/N=N/CC (ring opening)

Start (Å)
C -0.573 1.810 -2.802
C -0.150 0.605 -2.407
C -0.334 0.108 -1.062
N -0.769 0.698 0.018
N -0.852 -0.549 0.740
C -0.245 -0.537 2.067
C 1.191 -0.040 2.143
C -0.159 -1.207 -0.382
Br -1.038 -2.757 -1.121
H -0.405 2.154 -3.811
H -1.096 2.465 -2.119
H 0.352 -0.060 -3.096
H -0.329 -1.556 2.446
H -0.891 0.091 2.679
H 1.275 0.958 1.715
H 1.507 0.009 3.184
H 1.884 -0.701 1.624
H 0.867 -1.496 -0.174

Saddle point (Å), 105 kJ/mol above the start
C -0.828 1.712 -2.715
C -0.379 0.474 -2.477
C -0.265 -0.083 -1.145
N -0.451 0.556 0.008
N -0.769 -0.446 0.825
C -0.264 -0.242 2.188
C 1.234 -0.008 2.286
C 0.045 -1.415 -0.743
Br -0.365 -2.908 -1.821
H -0.860 2.107 -3.718
H -1.156 2.347 -1.904
H -0.066 -0.164 -3.292
H -0.572 -1.112 2.765
H -0.809 0.625 2.569
H 1.522 0.850 1.682
H 1.520 0.183 3.318
H 1.792 -0.880 1.942
H 0.910 -1.602 -0.128

Product (Å), -25 kJ/mol from the start
C -1.570 1.364 -2.323
C -0.979 0.168 -2.431
C -0.227 -0.463 -1.358
N -0.129 0.296 -0.143
N -0.139 -0.395 0.891
C 0.061 0.410 2.097
C 1.415 0.063 2.694
C 0.442 -1.623 -1.442
Br 0.516 -2.679 -2.987
H -2.119 1.780 -3.153
H -1.504 1.944 -1.415
H -1.049 -0.392 -3.353
H -0.735 0.134 2.788
H -0.012 1.470 1.855
H 2.214 0.356 2.016
H 1.555 0.584 3.638
H 1.491 -1.008 2.874
H 1.007 -2.015 -0.613

Changing bonds at start, saddle and product (Å; atoms numbered as listed): N5–C8 1.47, 2.02, 2.70